[3,3] sigmatropic shift: 12 computed examples (gas phase, electronic energies; from a machine-learned potential)

barrier, reaction energy in kcal/mol
C=C1OC(=N)C1=C=O → C=C=C1C(=O)NC1=O: 46.6 ± 0.6, -18.3 ± 0.6
C=C(F)CC(C)(C)C1=NC1 → C=C(F)CN1CC1=C(C)C: 43.4 ± 0.7, 10.1 ± 0.7
C#CCOC(=O)Cl → C=C=COC(=O)Cl: 43.2 ± 0.5, 0.4 ± 0.5
C=C(C)OC1(C)C(C)=C1C → CC(=O)CC1(C)C(C)=C1C: 28.4 ± 0.5, -13.8 ± 0.4
C#COC1(C=C)C=C1 → C=CC1=CC1C=C=O: 16.7 ± 0.4, -41.0 ± 0.3
O=NC1CN=CN(O)C1 → C=NC1ON=CCN1O: 37.0 ± 0.7, -0.1 ± 0.6
C=C=NC(O)=C=CC → CC(C#CO)CC#N: 25.5 ± 0.6, -21.0 ± 0.6
FC(=S)C(=S)OC1C=C1 → O=C(SC1C=C1)C(F)=S: 17.7 ± 0.7, -8.2 ± 0.6
N#CN1C[C@]2(O)C[C@]12N=C=O → O=C1N=C=NCC2(O)C/C2=N\1: 53.2 ± 0.8, 9.8 ± 0.8
N=CCC(N)=C=C1CCC1 → C=CNC1(C#CN)CCC1: 42.3 ± 0.7, 11.2 ± 0.7
C=CC(CN=S)NO → C=NSC/C=C/NO: 17.4 ± 2.1, -16.3 ± 2.1
C#COC1(C=C)C=C1 → O=C=CCC=C1C=C1: 18.6 ± 0.3, -31.0 ± 0.3